Calculated relative energies of isomers, kcal/mol (gas phase, electronic energies; best shapes found; ±0.6 kcal/mol)

CP1O[C@@](F)(C=N)[C@@H]1O < CP1O[C@@](F)(C=N)[C@H]1O < CPOC(F)(C=N)C=O < CPO[C@@]1(F)C=N[C@H]1O
0.0, 1.6, 4.5, 14.1

CC/C=C/N(C)C=O < C=C(C)CN(C)C=O < C/C=C/CN(C)C=O < C=CCCN(C)C=O < CN(C=O)C1CCC1 < CN(C=O)CC1CC1 < C=CCCO/C=N/C < CN1C[C@@H]2C[C@@H]2[C@@H]1O < C=CCCO/C=N\C
0.0, 1.8, 3.3, 5.1, 8.1, 10.8, 22.4, 26.4, 26.5